Lowest calculated barriers found (electronic energies, gas phase; reactants and products apart; closed-shell steps only)

# C=CSN1CS1.OC1=NCNO1
→ O=C1ONCN1CCSN1CS1: activation energy 89 ± 4 kJ/mol, energy change -154 ± 4 kJ/mol
→ OC1(CCSN2CS2)N=CNO1: activation energy 174 ± 4 kJ/mol, energy change -109 ± 4 kJ/mol
→ C[C@@H](SN1CS1)[C@]1(O)N=CNO1: activation energy 189 ± 4 kJ/mol, energy change -106 ± 4 kJ/mol
→ C1N=C(OCCSN2CS2)ON1: activation energy 224 ± 4 kJ/mol, energy change -68 ± 4 kJ/mol

---

# C[Si](C)(Cl)CN
→ C[Si](C)=CN.Cl: activation energy 331 ± 2 kJ/mol, energy change 330 ± 2 kJ/mol
→ C=[Si](C)CN.Cl: activation energy 336 ± 2 kJ/mol, energy change 341 ± 2 kJ/mol
→ CC[Si](C)(N)Cl: activation energy 341 ± 2 kJ/mol, energy change -101 ± 2 kJ/mol
→ C.C[Si]1(Cl)CN1: activation energy 351 ± 2 kJ/mol, energy change 127 ± 2 kJ/mol
→ C.C/[Si](Cl)=C/N: activation energy 395 ± 2 kJ/mol, energy change 215 ± 2 kJ/mol
→ C.C=[Si](Cl)CN: activation energy 403 ± 2 kJ/mol, energy change 242 ± 2 kJ/mol
→ C[SiH](CN)CCl: activation energy 418 ± 2 kJ/mol, energy change 189 ± 2 kJ/mol

---

# CC1CON(P)CC1=N
→ CC(CO)C(=N)CN=P: activation energy 216 ± 3 kJ/mol, energy change -96 ± 3 kJ/mol
→ C=C(C)C(=N)C[NH+]([O-])P: activation energy 244 ± 3 kJ/mol, energy change 123 ± 3 kJ/mol
→ CC1CON(P)C=C1N: activation energy 292 ± 3 kJ/mol, energy change 9 ± 3 kJ/mol
→ C[C@@H]1CO[C@@H](NP)C1=N: activation energy 315 ± 3 kJ/mol, energy change -153 ± 3 kJ/mol

---

# CSC#CC(N)CO
→ C=O.CSC=C=CN: activation energy 196 ± 2 kJ/mol, energy change 77 ± 2 kJ/mol
→ C#CSC.N=CCO: activation energy 262 ± 2 kJ/mol, energy change 94 ± 2 kJ/mol
→ CS[C@@H]1OC[C@@H]2[NH2+][C-]21: activation energy 308 ± 3 kJ/mol, energy change 148 ± 2 kJ/mol
→ CS/C=C1/OCC1N: activation energy 308 ± 2 kJ/mol, energy change -25 ± 2 kJ/mol
→ CSC#C/C=C/O.N: activation energy 316 ± 2 kJ/mol, energy change 43 ± 2 kJ/mol
→ CS/C(O)=C1/CC1N: activation energy 328 ± 3 kJ/mol, energy change 13 ± 2 kJ/mol
→ C=O.CSC#CCN: activation energy 387 ± 2 kJ/mol, energy change 97 ± 2 kJ/mol